Calculated reactions and barriers (electronic energies, gas phase; products apart, ions in contact; closed-shell steps only; ±2 kJ/mol)

reactant: Cl[SiH2]/C=[O+:1]\[CH2:2][O:3][CH3:4]
product: Cl[SiH2]/C=[O+:1]\[CH3:4].[CH2:2]=[O:3]
bonds: broken O1-C2, O3-C4; formed O1-C4
barrier: 244 kJ/mol
reaction energy: +23 kJ/mol

* * *

reactant: CC1C=C1[CH2:1][C:2](=O)[F:3]
product: CC1C=C1[CH:1]=[C:2]=O.[FH:3]
bonds: broken C1-H4, C2-F3; formed F3-H4
barrier: 251 kJ/mol
reaction energy: +110 kJ/mol

reactant: C[CH:1]1C=C1[CH2:2][C:3](=O)F
product: C[C:1]1=CC1=[CH2:2].O=[CH:3]F
bonds: broken C1-H4, C2-C3; formed C3-H4
barrier: 285 kJ/mol
reaction energy: +123 kJ/mol

reactant: CC1C=C1[CH2:1]C(F)=[O:2]
product: CC1C=C1/[CH:1]=C(\F)[OH:2]
bonds: broken C1-H3; formed O2-H3
barrier: 308 kJ/mol
reaction energy: +76 kJ/mol

reactant: O=C(F)[CH2:3]C1=C[CH:2]1[CH3:1]
product: O=C(F)[CH:3]=C1C=[CH:2]1.[CH4:1]
bonds: broken C1-C2, C3-H4; formed C1-H4
barrier: 358 kJ/mol
reaction energy: +68 kJ/mol